Calculated reaction path (gas phase, electronic energies; ±3 kJ/mol)

C/C(=C\NCO)CCPCl → C/C(=C\N)CCPCl.C=O (loss of formaldehyde)

Reactant (Å):
C 0.38 1.50 -1.11
C 0.12 0.46 -0.06
C 0.81 -0.69 0.01
N 1.82 -1.09 -0.87
C 2.81 -2.01 -0.37
O 2.30 -3.32 -0.29
C -1.01 0.72 0.90
C -2.38 0.71 0.20
P -3.84 1.11 1.24
Cl -3.30 2.97 1.95
H 0.08 2.48 -0.76
H 1.44 1.56 -1.36
H -0.16 1.30 -2.04
H 0.58 -1.42 0.77
H 2.18 -0.37 -1.47
H 3.67 -1.96 -1.04
H 3.14 -1.78 0.64
H 1.87 -3.51 -1.13
H -1.01 -0.04 1.69
H -0.87 1.69 1.38
H -2.40 1.40 -0.64
H -2.58 -0.29 -0.21
H -3.42 0.39 2.38

Transition state (Å), 187 kJ/mol above it:
C 0.33 1.27 -1.26
C 0.07 0.32 -0.13
C 0.74 -0.82 0.06
N 1.78 -1.33 -0.78
C 3.04 -1.95 -0.09
O 2.83 -3.22 -0.47
C -1.03 0.69 0.82
C -2.40 0.71 0.14
P -3.84 1.16 1.20
Cl -3.20 2.98 1.94
H 0.24 2.30 -0.91
H 1.32 1.16 -1.70
H -0.40 1.15 -2.06
H 0.52 -1.47 0.89
H 2.00 -0.72 -1.56
H 3.92 -1.43 -0.50
H 2.95 -1.73 0.99
H 1.76 -2.47 -1.04
H -1.06 -0.01 1.66
H -0.83 1.68 1.24
H -2.42 1.40 -0.71
H -2.65 -0.28 -0.25
H -3.44 0.40 2.32

Product (Å), at 54 kJ/mol:
C 0.19 1.38 -1.31
C -0.05 0.24 -0.36
C 0.54 -0.95 -0.54
N 1.45 -1.23 -1.57
C 3.44 -1.90 0.47
O 3.00 -3.00 0.74
C -0.96 0.48 0.81
C -2.41 0.71 0.38
P -3.62 1.13 1.69
Cl -2.73 2.81 2.49
H -0.17 2.32 -0.90
H 1.26 1.50 -1.52
H -0.31 1.23 -2.27
H 0.39 -1.75 0.17
H 1.32 -0.69 -2.40
H 4.32 -1.78 -0.19
H 3.00 -0.99 0.88
H 1.50 -2.22 -1.79
H -0.92 -0.37 1.49
H -0.62 1.35 1.37
H -2.48 1.51 -0.37
H -2.81 -0.19 -0.10
H -3.11 0.22 2.66

Changing bonds at start, saddle and product (Å; atoms numbered as listed): N4–C5 1.44, 1.57, 2.93; O6–H18 0.96, 1.42, 3.05; N4–H18 2.43, 1.18, 1.01


CC1(Cl)ONC(=S)O1 → CC(=O)Cl.O=C1NS1

Reactant (Å):
C 1.11 -1.08 -0.87
C 0.34 -0.37 0.20
Cl 0.66 -1.12 1.81
O 0.64 0.98 0.23
N -0.54 1.53 0.80
C -1.59 0.74 0.37
S -3.16 1.12 0.37
O -1.05 -0.43 -0.03
H 0.83 -2.13 -0.87
H 2.18 -0.99 -0.66
H 0.88 -0.63 -1.83
H -0.60 2.51 0.57

Transition state (Å), 135 kJ/mol above it:
C 1.21 -1.09 -0.88
C 0.61 -0.25 0.21
Cl 0.69 -1.06 1.80
O 0.77 1.00 0.19
N -0.89 1.56 0.95
C -1.63 0.60 0.32
S -3.15 1.24 0.58
O -1.13 -0.46 -0.11
H 0.79 -2.09 -0.85
H 2.28 -1.14 -0.71
H 1.01 -0.62 -1.84
H -0.86 2.44 0.44

Product (Å), at -35 kJ/mol:
C 1.51 -0.82 -1.08
C 1.15 0.13 0.01
Cl 1.35 -0.57 1.63
O 0.75 1.25 -0.11
N -1.77 0.94 1.53
C -2.08 0.16 0.44
S -3.25 1.46 0.50
O -1.73 -0.81 -0.14
H 0.79 -1.64 -1.06
H 2.50 -1.23 -0.90
H 1.46 -0.30 -2.03
H -0.97 1.54 1.31

Changing bonds at start, saddle and product (Å; atoms numbered as listed): C2–O8 1.41, 1.79, 3.03; O4–N5 1.43, 1.90, 3.02; N5–S7 2.68, 2.31, 1.87